Lowest calculated barriers found (electronic energies, gas phase; reactants and products apart; machine-learned potential)

# COCC(O)F

| product | barrier (kcal/mol) | reaction energy (kcal/mol) | kind |
|---|---|---|---|
| COCC=O.F | 47 ± 1 | 14 ± 1 | loss of hydrogen fluoride |
| CO/C=C/O.F | 63 ± 1 | 22 ± 1 | loss of hydrogen fluoride |
| CO/C=C\O.F | 64 ± 1 | 18 ± 1 | loss of hydrogen fluoride |
| CO.FC1CO1 | 74 ± 1 | 34 ± 1 | loss of methanol |
| COC(O)CF | 77 ± 1 | 2 ± 1 |  |
| C=C(O)F.CO | 84 ± 1 | 18 ± 1 | loss of methanol |
| CO/C=C\F.O | 86 ± 1 | 24 ± 1 | loss of water |
| C.O=CC(O)F | 88 ± 2 | 3 ± 1 | loss of methane |
| COC.O=CF | 94 ± 1 | 11 ± 1 |  |

# CSC1=N[SiH2]1

| product | barrier (kcal/mol) | reaction energy (kcal/mol) | kind |
|---|---|---|---|
| C/[S+]=C\N=[SiH-] | 31 ± 1 | -4 ± 1 |  |
| [C-]#[N+][SiH2]SC | 48 ± 1 | -39 ± 1 |  |
| CN1[SiH2]C1=S | 61 ± 1 | -3 ± 1 | [1,3] shift of a group |

# C/C=C1/OB1O.CC(P)=C1CC1

| product | barrier (kcal/mol) | reaction energy (kcal/mol) | kind |
|---|---|---|---|
| CCC1(C2(C(C)=P)CC2)OB1O | 25 ± 1 | -42 ± 1 | addition |
| CC(=P)C1([C@H](C)[C@@H]2OB2O)CC1 | 29 ± 1 | -37 ± 1 | addition |
| C/C=C1/OB1OC(C)(P)C1CC1 | 43 ± 1 | -21 ± 1 | addition |
| C/C=C1/OB1OC1(C(C)P)CC1 | 48 ± 1 | -20 ± 1 | addition |

# CO[SiH2]N.CSSC=N

| product | barrier (kcal/mol) | reaction energy (kcal/mol) | kind |
|---|---|---|---|
| CO[SiH](N)NCSSC | 33 ± 1 | -41 ± 1 | addition |
| CO[SiH](N)C(=N)SSC.[H][H] | 68 ± 1 | 2 ± 1 |  |